Lowest calculated barriers found (electronic energies, gas phase; products apart; closed-shell steps only; from a machine-learned potential)

Reactions of C=C=CC(Br)C(=O)NCO
  C=C=CC(Br)C(=N)O.C=O   barrier 32.2 ± 0.7 kcal/mol   energy change +31.9 ± 0.7 kcal/mol  (loss of formaldehyde)
  C=C=CC(Br)C(=O)N=C.O   barrier 59.5 ± 0.7 kcal/mol   energy change +25.7 ± 0.7 kcal/mol  (loss of water)
  C#CCO/C(=C/Br)NCO   barrier 60.5 ± 0.7 kcal/mol   energy change +39.9 ± 0.7 kcal/mol  ([3,3] sigmatropic shift)
  C=C=CC(Br)C(N)=O.C=O   barrier 62.5 ± 0.7 kcal/mol   energy change +19.6 ± 0.7 kcal/mol  (loss of formaldehyde)
  C=C=C[C@H](Br)[C@]1(O)NCO1   barrier 69.2 ± 0.7 kcal/mol   energy change +27.5 ± 0.7 kcal/mol
  C=C1CC1(Br)C(=O)NCO   barrier 72.1 ± 0.7 kcal/mol   energy change +4.3 ± 0.7 kcal/mol
  CC1=CC1(Br)C(=O)NCO   barrier 75.0 ± 2.1 kcal/mol   energy change +7.3 ± 0.7 kcal/mol
  C=C=CCBr.O=C=NCO   barrier 87.8 ± 0.7 kcal/mol   energy change +19.9 ± 0.7 kcal/mol

---

Reactions of N#CC1=CCNS1
  N#C[C-]1CCN=[S+]1   barrier 58.1 ± 0.5 kcal/mol   energy change +15.6 ± 0.5 kcal/mol  (hydrogen shift)
  N=C=C1C=CNS1   barrier 99.9 ± 0.5 kcal/mol   energy change +24.0 ± 0.5 kcal/mol  ([1,5] hydrogen shift)

---

Reactions of COCN(C)/C=C/C1CCC1
  C=CC(C)/C=C/N(C)COC   barrier 81.8 ± 2.1 kcal/mol   energy change -3.5 ± 0.8 kcal/mol

---

Reactions of CN(C)/C=C/C(F)F
  CN(C)C(F)/C=C/F   barrier 46.5 ± 0.6 kcal/mol   energy change +8.0 ± 0.6 kcal/mol  ([1,3] shift of a group)
  C/N=C/C(C)C(F)F   barrier 88.1 ± 0.6 kcal/mol   energy change -8.0 ± 0.6 kcal/mol  ([1,3] shift of a group)

---

Reactions of CCCN(C)/C=C/SC
  C/N=C\CSC.C=CC   barrier 63.5 ± 0.7 kcal/mol   energy change +20.8 ± 0.6 kcal/mol  (loss of propene)

---

Reactions of CCC(C)/C(C#N)=C(/O)Br
  CCC(C)C(=C=N)C(=O)Br   barrier 41.7 ± 0.7 kcal/mol   energy change +5.2 ± 0.7 kcal/mol  ([1,5] hydrogen shift)
  Br.CCC(C)C(=C=O)C#N   barrier 52.2 ± 0.8 kcal/mol   energy change +13.3 ± 0.7 kcal/mol  (loss of hydrogen bromide)
  CC[C@H](C)[C@@H](C#N)C(=O)Br   barrier 63.1 ± 0.7 kcal/mol   energy change -10.8 ± 0.7 kcal/mol  ([1,3] hydrogen shift)
  C=CCC.N=C=C=C(O)Br   barrier 83.4 ± 0.7 kcal/mol   energy change +64.6 ± 0.7 kcal/mol

---

Reactions of N=C1OC(O)CNC1(O)O
  NC(=O)C(O)(O)NCC=O   barrier 37.2 ± 0.7 kcal/mol   energy change -7.1 ± 0.7 kcal/mol
  N=C1OC(O)CNC1=O.O   barrier 39.7 ± 0.7 kcal/mol   energy change +0.8 ± 0.7 kcal/mol  (loss of water)
  N=C(O)C(O)(O)NCC=O   barrier 52.6 ± 0.7 kcal/mol   energy change +5.2 ± 0.7 kcal/mol
  N=C1OC(O)CN=C1O.O   barrier 59.7 ± 0.7 kcal/mol   energy change +11.1 ± 0.7 kcal/mol  (loss of water)
  NC(=O)C(O)(O)N/C=C\O   barrier 71.2 ± 0.7 kcal/mol   energy change -4.3 ± 0.7 kcal/mol
  N=C1OC=CNC1(O)O.O   barrier 80.7 ± 0.7 kcal/mol   energy change +15.8 ± 0.7 kcal/mol  (loss of water)

---

Reactions of CN(/C=C/S(C)(=O)=O)CC#N
  C/[N+](=C/CS(C)(=O)=O)[CH-]C#N   barrier 44.4 ± 0.8 kcal/mol   energy change +20.2 ± 0.8 kcal/mol  ([1,4] hydrogen shift)
  CN(C=C=S(C)(=O)O)CC#N   barrier 63.9 ± 0.8 kcal/mol   energy change +50.8 ± 0.8 kcal/mol  ([1,3] hydrogen shift)
  C=S(=O)(O)/C=C/N(C)CC#N   barrier 65.1 ± 0.8 kcal/mol   energy change +48.2 ± 0.8 kcal/mol  ([1,3] hydrogen shift)
  CN(CC#N)CC1CS1(=O)=O   barrier 87.7 ± 2.1 kcal/mol   energy change +25.4 ± 0.8 kcal/mol